Calculated relative energies of isomers, kcal/mol (gas phase, electronic energies; best shapes found)

| isomer | energy |
|---|---|
| C=C(O)C(=O)C(=O)C=O | 0.0 |
| O=CC(=O)C1(O)CC1=O | 24.1 ± 0.4 |
| O=C1C[C@@]12O[C@@H](O)C2=O | 38.3 ± 0.4 |

| isomer | energy |
|---|---|
| N[C@@H]1CO[C@@H]2SC(=O)C=C2C1 | 0.0 |
| N[C@@H]1CO[C@@H]2S[C@]2(C=C=O)C1 | 32.8 ± 0.8 |
| N[C@@H]1CO[C@H](S)C(=C=C=O)C1 | 46.1 ± 0.8 |
| C=C(C=C=O)C(S)OCC=N | 48.5 ± 0.8 |
| NC(CO)CC(=C=C=O)C=S | 55.2 ± 0.8 |